Lowest calculated barriers found (gas phase, no zero-point energy; reactants and products apart; closed-shell steps only)

Start: CCC(Cl)C=O.F/C=C1/OP1

| product | barrier (kJ/mol) | reaction energy (kJ/mol) |
|---|---|---|
| CCC(Cl)COP1O/C1=C/F | 91 ± 3 | -158 ± 3 |
| CC[C@@H](Cl)[C@H]1OPC(=O)[C@@H]1F | 100 ± 3 | -245 ± 3 |
| CC[C@@H](Cl)[C@@H](O)[C@@H](F)C1=PO1 | 110 ± 3 | -46 ± 3 |
| CC/C(Cl)=C\OC1(CF)OP1 | 155 ± 4 | -90 ± 3 |
| CC[C@@H](Cl)CO[C@H](F)C1=PO1 | 167 ± 3 | -22 ± 3 |
| CC[C@@H](Cl)CO[C@@H](F)C1=PO1 | 169 ± 3 | -22 ± 3 |

---

Start: CON(C)C1CC1

| product | barrier (kJ/mol) | reaction energy (kJ/mol) |
|---|---|---|
| C=NC1CC1.CO | 231 ± 2 | -69 ± 2 |
| C=O.CC/C=N/C | 231 ± 2 | -135 ± 2 |
| C=CCN(C)OC | 289 ± 9 | -21 ± 2 |
| C[C@@H]1C[C@@H]1N(C)O | 485 ± 3 | -43 ± 2 |

---

Start: CCCO/N=C(\Cl)C=O

| product | barrier (kJ/mol) | reaction energy (kJ/mol) |
|---|---|---|
| C=CC.O=CC(Cl)N=O | 263 ± 3 | 172 ± 3 |
| C=CC.O=C/C(Cl)=N/O | 270 ± 3 | 74 ± 3 |
| CCCON[C]Cl.[C-]#[O+] | 280 ± 3 | 158 ± 3 |

---

Start: O=C1CN[C@@](O)(Cl)[C@H]1CCO

| product | barrier (kJ/mol) | reaction energy (kJ/mol) |
|---|---|---|
| Cl.O=C1CNC(=O)C1CCO | 49 ± 3 | -20 ± 3 |
| O[C@@]1(Cl)NC[C@]2(O)OCC[C@H]12 | 159 ± 3 | -13 ± 3 |
| NCC(=O)C(CCO)C(=O)Cl | 174 ± 3 | 18 ± 3 |
| O=C(Cl)NC/C(O)=C\CCO | 234 ± 3 | 12 ± 3 |
| Cl.O=C1CNC(O)=C1CCO | 243 ± 3 | 0 ± 3 |
| OCCC1=C(O)CNC1(O)Cl | 351 ± 4 | 16 ± 3 |